[R]C#N with water (addition): calculated barriers against R (gas phase, no zero-point energy; relative to separate molecules; closed-shell steps only; lowest routes found)

R = hydroxy: N#CO.O → N=C(O)O

| R | barrier (kcal/mol) | reaction energy (kcal/mol) |
|---|---|---|
| fluoromethyl | 53.9 ± 0.3 | -14.7 ± 0.3 |
| propynyl | 59.0 ± 0.4 | -7.3 ± 0.4 |
| 4-methylphenyl | 55.5 ± 0.7 | -8.9 ± 0.7 |
| hydroxy | 48.1 ± 0.3 | -27.3 ± 0.3 |
| nitro | 44.2 ± 0.4 | -31.9 ± 0.4 |
| H | 56.9 ± 0.2 | -10.9 ± 0.2 |
| methoxymethyl | 55.0 ± 0.5 | -12.4 ± 0.4 |
| dihydroxyboryl | 57.6 ± 0.4 | -4.2 ± 0.4 |
| fluoro | 44.1 ± 0.3 | -34.6 ± 0.3 |
| acetoxy | 49.5 ± 0.5 | -26.0 ± 0.5 |
| tert-butyl | 55.1 ± 0.5 | -8.1 ± 0.5 |
| chloro | 53.0 ± 0.3 | -19.4 ± 0.3 |